Lowest calculated barriers found (gas phase, no zero-point energy; relative to separate molecules; products apart, ions in contact; from a machine-learned potential)

product, reaction energy, barrier (kcal/mol)

# C[BH2-]O[S+](C)CN=C=N
C=NC=N.CBOSC	-20.7 ± 0.6	18.9 ± 0.6

* * *

# C#COC(C)(F)F
C=C(F)F.C=C=O	-2.2 ± 0.5	45.3 ± 0.5
C#CO.C=C(F)F	31.4 ± 0.5	69.7 ± 0.5
C#COC(=C)F.F	29.8 ± 0.5	70.8 ± 0.5
CC(F)(F)C=C=O	-34.1 ± 0.5	73.8 ± 0.5
C#CF.CC(=O)F	12.6 ± 0.5	79.7 ± 0.5

* * *

# CC[Si](C)(S)Br.N=C1C=C1Cl
CC[Si](C)([S-])Br.[NH2+]=C1C=C1Cl	-4.8 ± 0.8	1.5 ± 0.8

* * *

# C=NC(=C)C(C)(C)N=C
C=C=NCCN=C(C)C	-0.8 ± 0.6	33.5 ± 0.6
C=C1N=C[NH+]([CH2-])C1(C)C	41.7 ± 0.6	58.3 ± 2.1
CC1(C)C2=NCCN1C2	34.7 ± 0.6	58.7 ± 0.6
C=C=NC.C=NC(=C)C	27.2 ± 0.6	65.8 ± 0.6
C=NC12CCN1C2(C)C	12.1 ± 0.6	67.6 ± 0.6

* * *

# C=C1O[C@@](C)(OCC)[C@@]1(C)S
C=C=O.CCO/C(C)=C(/C)S	15.2 ± 0.8	39.7 ± 0.8
C=C(O)C(C)(S)C(=C)OCC	0.1 ± 0.8	46.9 ± 0.8
C=C.C=C(O)C(C)(S)C(C)=O	4.8 ± 0.8	58.8 ± 0.8
C=C.C=C1O[C@@](C)(O)[C@@]1(C)S	15.1 ± 0.8	67.6 ± 0.8

* * *

# C#C/C(N)=C(\NS)N(N)S
C#CC(=N)/C(=N/S)NS.N	-19.0 ± 0.7	32.5 ± 2.1
C#C/C(N)=C(\NS)N([NH3+])[S-]	17.8 ± 0.7	33.0 ± 0.7